Easiest reactions found, calculated (gas phase, electronic energies; products apart; ±0.03 eV)

product, barrier, reaction energy (eV)

C=C(C)C(CCSF)OC
C=O.CC(C)=CCCSF	2.18	0.44  (loss of formaldehyde)
C=C(C)C(CC=S)OC.F	2.44	0.03  (loss of hydrogen fluoride)
CO[C@H]1CCS[C@@]1(C)CF	2.64	-1.28